Isomers, calculated energies in kJ/mol (gas phase, no zero-point energy; best shapes found; from a machine-learned potential)

CN(C)/C=C\OC=O  0
COC1OC=CN1C  37 ± 2
COC1OC[C]N1C  127 ± 2
COC1=[N+](C)[CH-]CO1  200 ± 3

---

CC(F)/C(=C/C#[N+][O-])N=C=S  0
C/C(F)=C(\C=C/N=O)N=C=S  43 ± 3
CC(F)O/N=C\C#CN=C=S  61 ± 3
CC1(F)C(/C=N\O)=C1N=C=S  84 ± 3
CC(F)C(=C=C=NO)N=C=S  91 ± 3
CC(F)C(=C=CN=O)N=C=S  108 ± 3
CC(F)/C(C#CN=O)=N/C=S  229 ± 3

---

CC1NCCC1=S  0
C=C1SCNC1C  1 ± 2
C=NC(C)C(=C)S  70 ± 2
C=C1SN(C)C1C  124 ± 2

---

CC(C)[C@]1(C)P[C@H]1C  0
CC(C)[C@]1(C)P[C@@H]1C  1 ± 2
C[C@H]1C[C@@H](C)[C@@]1(C)P  30 ± 2
C=CC(C)(P)C(C)C  33 ± 2
CC(C)[C@]1(P)C[C@@H]1C  48 ± 2

---

CSNC(=S)NC(C)C  0
CSNC(=N)SC(C)C  48 ± 3
CS/N=C(/N)SC(C)C  48 ± 3

---

C/C(O)=C/CCOC=O  0
CC(=O)C1CCOCO1  26 ± 2
C=C(O)C1CCOCO1  69 ± 2
C=C(O)/C=C/COCO  114 ± 2
[CH]OCCC(O)C(=C)O  319 ± 2